Calculated reactions, lowest barriers found (gas phase, electronic energies)

Reactant: C[C@@H]1CN=C[C@]2(CO2)[Si@]1(O)S
Product: C[C@@H]1CN=C[C@@H](C=O)[Si@]1(O)S
Reaction energy: -1.11 ± 0.03 eV
Barrier: 2.30 ± 0.09 eV

Reactant: C[C@@H]1CN=C[C@]2(CO2)[Si@]1(O)S
Product: C[C@@H]1C=NC=C(CO)[Si@]1(O)S
Reaction energy: -0.82 ± 0.03 eV
Barrier: 2.74 ± 0.04 eV